Easiest reactions found, calculated (gas phase, electronic energies; relative to separate molecules; products apart, ions in contact; from a machine-learned potential)

# BCC1(N)CNOC1=C

| product | barrier (kJ/mol) | reaction energy (kJ/mol) |
|---|---|---|
| C=C1ONCC12C[BH2-][NH2+]2 | 20 ± 3 | -40 ± 3 |
| C=N.CC1=[O+][BH2-]CC1=N | 266 ± 9 | -140 ± 3 |

# C[C@H]1CN[C@@]2(CN)CCN12

| product | barrier (kJ/mol) | reaction energy (kJ/mol) |
|---|---|---|
| C=[NH+][C-](CN)CC/N=C\C | 201 ± 3 | 151 ± 3 |
| C=C.CC1CNC(CN)=N1 | 260 ± 9 | 15 ± 3 |
| CCN1C(CN)=NCC1C | 357 ± 3 | -73 ± 3 |
| C=CCNC1(CN)CCN1 | 409 ± 3 | 76 ± 3 |
| C=CN1[C-](CN)[NH2+]CC1C | 430 ± 3 | 224 ± 3 |

# C=C/N=C/N=O.N=C=C=CN=N

| product | barrier (kJ/mol) | reaction energy (kJ/mol) |
|---|---|---|
| C=CNC(N=O)/C(C#N)=C/N=N | 24 ± 4 | -248 ± 4 |
| CC(/N=C/N=O)/C(C#N)=C\N=N | 58 ± 4 | -262 ± 4 |
| N=N/C=C(/C#[NH+])C/C=N/C=N/[O-] | 83 ± 9 | -102 ± 9 |

# CONC(C)Cl.OSC1=CC1

| product | barrier (kJ/mol) | reaction energy (kJ/mol) |
|---|---|---|
| CO[N-]C(C)Cl.O[S+]=C1CC1 | 142 ± 9 | 106 ± 9 |

# C=C(F)C(O)(C=O)CO

| product | barrier (kJ/mol) | reaction energy (kJ/mol) |
|---|---|---|
| C/C(F)=C(\O)C=O.C=O | 177 ± 3 | 48 ± 3 |
| C=C(F)[C@]1(O)CO[C@H]1O | 203 ± 3 | 39 ± 3 |
| C=C(F)[C@]1(CO)O[C@H]1O | 227 ± 3 | 55 ± 3 |
| C[C@]1(F)OC[C@@]1(O)C=O | 272 ± 3 | -23 ± 3 |
| C=C(F)C(=O)CO.[C-]#[O+].[H][H] | 273 ± 3 | 93 ± 3 |
| C=C(F)/C(O)=C/O.C=O | 300 ± 3 | 96 ± 3 |
| C#CC(O)(C=O)CO.F | 323 ± 3 | 115 ± 3 |
| C=C(F)C(O)C=O.C=O | 420 ± 3 | 86 ± 3 |
| C=C(F)C(=O)C=O.CO | 447 ± 3 | 88 ± 3 |

# C=C(S)N(CC)CNC

| product | barrier (kJ/mol) | reaction energy (kJ/mol) |
|---|---|---|
| CCN(CNC)C(C)=S | 158 ± 3 | -82 ± 3 |
| C=NC.CC/N=C(/C)S | 196 ± 3 | 22 ± 3 |
| C=C(S)NCC.C=NC | 258 ± 3 | 55 ± 3 |